Calculated reactions, lowest barriers found (gas phase, no zero-point energy; reactants and products apart; closed-shell steps only)

From CC/N=C(\C)CCS

| product | reaction energy (kcal/mol) | barrier (kcal/mol) | kind |
|---|---|---|---|
| C=C(C)NCC.C=S | 30 ± 1 | 32 ± 1 |  |
| C=C.CC(=N)CCS | 20 ± 1 | 72 ± 1 | loss of ethylene |
| C=C/C(C)=N/CC.S | 21 ± 1 | 72 ± 1 | loss of hydrogen sulfide |
| C.C=NC(=C)CCS | 24 ± 1 | 81 ± 1 | loss of methane |
| C=S.CCN=C(C)C | 28 ± 1 | 84 ± 1 |  |


From C=C(C)/C=C/C(C=O)CC(=O)O

| product | reaction energy (kcal/mol) | barrier (kcal/mol) | kind |
|---|---|---|---|
| C=C(C)/C=C/C(C)C=O.O=C=O | -4 ± 1 | 77 ± 1 | loss of carbon dioxide |


From C=CC(C=O)C1CCC1

| product | reaction energy (kcal/mol) | barrier (kcal/mol) | kind |
|---|---|---|---|
| C1=C(C2CCC2)COC1 | -1 ± 1 | 64 ± 1 |  |
| C=C.C=CC(C=C)C=O | 23 ± 1 | 67 ± 2 | retro-[2+2] cycloaddition |
| C=C/C(=C/O)C1CCC1 | 4 ± 1 | 70 ± 1 | [1,3] hydrogen shift |
| C#C.O/C=C\C1CCC1 | 46 ± 1 | 71 ± 1 | loss of acetylene |


From B.COCOCc1ccco1

| product | reaction energy (kcal/mol) | barrier (kcal/mol) | kind |
|---|---|---|---|
| B[C@@H]1C=CO[C@H]1COCOC | -12 ± 1 | 5 ± 1 | addition |
| COC[O+]1[BH2-]C2(C=CCO2)C1 | -12 ± 1 | 27 ± 1 |  |